Reactions found by calculation (electronic energies, gas phase; products apart; closed-shell steps only)

CC(C)(CO)[CH:2]([NH:1]C)[NH2:3] → CC(C)(CO)/[CH:2]=[N:1]/C.[NH3:3] (loss of ammonia): broken N1–H4, C2–N3; formed N3–H4; barrier 62 ± 1 kcal/mol, energy change 9 ± 1 kcal/mol

C[C:4](C)([CH:3](N)[NH:2][CH3:1])[CH2:5]O → C[C:4](C)=[CH:5]O.N[CH:3]=[NH:2].[CH4:1] (fragmentation): broken C1–N2, C3–C4, C5–H6; formed C1–H6; barrier 95 ± 1 kcal/mol, energy change 21 ± 1 kcal/mol

CNC(N)[C:1](C)(C)[CH2:2][OH:3] → CNC(N)[CH:1](C)C.[CH2:2]=[O:3] (loss of formaldehyde): broken C1–C2, O3–H4; formed C1–H4; barrier 96 ± 1 kcal/mol, energy change 23 ± 1 kcal/mol

CNC(N)[C:1](C)([CH3:2])[CH2:3][OH:4] → CN[C@@H](N)[C@@:1](C)([CH2:3][CH3:2])[OH:4] (rearrangement): broken C1–C2, C3–O4; formed C1–O4, C2–C3; barrier 104 ± 1 kcal/mol, energy change -1 ± 1 kcal/mol

C[NH:1][CH:2](N)[C:3](C)(CO)[CH3:4] → C[NH:1][C@@:3](C)(CO)[C@@H:2](N)[CH3:4] (rearrangement): broken N1–C2, C3–C4; formed N1–C3, C2–C4; barrier 117 ± 1 kcal/mol, energy change 4 ± 1 kcal/mol

C=C(C)[N:1]1N[O:2]1 → C=C(C)/[N:1]=[NH+]\[O-:2] (ring opening): broken N1–O2; barrier 18 ± 2 kcal/mol, energy change -46 ± 1 kcal/mol

C=C(C)[N:1]1N[O:2]1 → C=C(C)/[N:1]=[NH+]/[O-:2] (ring opening): broken N1–O2; barrier 27 ± 2 kcal/mol, energy change -43 ± 1 kcal/mol

NCC/C(C=[S:2])=C/[CH3:1] → NCC/C(C=[CH2:1])=C/[SH:2] ([1,5] hydrogen shift): broken C1–H3; formed S2–H3; barrier 30 ± 1 kcal/mol, energy change 2 ± 1 kcal/mol

C/C=C(\C=S)[CH2:1][CH2:2][NH2:3] → C/C=C(\C=S)[CH:1]=[CH2:2].[NH3:3] (loss of ammonia): broken C1–H4, C2–N3; formed N3–H4; barrier 66 ± 1 kcal/mol, energy change 15 ± 1 kcal/mol

CCO[C:2](C)(C(N)=[CH2:1])[CH:3]=[NH:4] → CCO/[C:2](C)=C(\N)[CH3:1].[CH:3]#[N:4] (loss of hydrogen cyanide): broken C2–C3, N4–H5; formed C1–H5; barrier 36 ± 1 kcal/mol, energy change 8 ± 1 kcal/mol

C[C:2](C=N)(C(N)=[CH2:1])[O:3][CH2:4]C → C/[C:2](C=N)=C(/N)[CH3:1].C[CH:4]=[O:3] (loss of acetaldehyde): broken C2–O3, C4–H5; formed C1–H5; barrier 51 ± 1 kcal/mol, energy change -4 ± 1 kcal/mol

CCOC(C)(C=N)C(=[CH2:1])[NH2:2] → CCOC(C)(C=N)C([CH3:1])=[NH:2] ([1,3] hydrogen shift): broken N2–H3; formed C1–H3; barrier 65 ± 1 kcal/mol, energy change -3 ± 1 kcal/mol

C=C(N)C(C)(C=N)[O:1][CH2:2][CH3:3] → C=C(N)C(C)(C=N)[OH:1].[CH2:2]=[CH2:3] (loss of ethylene): broken O1–C2, C3–H4; formed O1–H4; barrier 71 ± 1 kcal/mol, energy change 16 ± 1 kcal/mol

CCOC(C)(C=[NH:3])[C:2](N)=[CH2:1] → CCO[C@@]1(C)C=[N:3][CH2:1][C@@H:2]1N (rearrangement): broken N3–H4; formed C1–N3, C2–H4; barrier 95 ± 1 kcal/mol, energy change -7 ± 1 kcal/mol

FCC(C=[O:1])=C1[CH2:2][CH2:3]1 → FCC1=C[O:1][CH2:3]C1=[CH2:2] ([1,5] shift of a group): broken C2–C3; formed O1–C3; barrier 34 ± 1 kcal/mol, energy change -18 ± 1 kcal/mol

O=CC(=C1[CH2:2][CH2:3]1)[CH2:1]F → O=C/C(C([CH3:2])=[CH2:3])=[CH:1]\F (rearrangement): broken C1–H4, C2–C3; formed C2–H4; barrier 56 ± 2 kcal/mol, energy change -16 ± 1 kcal/mol

O=CC(=C1C[CH2:3]1)[CH2:1][F:2] → O=CC(C1=[CH:3]C1)=[CH2:1].[FH:2] (loss of hydrogen fluoride): broken C1–F2, C3–H4; formed F2–H4; barrier 70 ± 1 kcal/mol, energy change 24 ± 1 kcal/mol

CSC[CH:1](CO)[O:2][CH2:3][Cl:4] → CSC[CH:1](CO)[Cl:4].[O:2]=[CH2:3] (loss of formaldehyde): broken C1–O2, C3–Cl4; formed C1–Cl4; barrier 69 ± 1 kcal/mol, energy change 13 ± 1 kcal/mol

CSC[CH:1](OCCl)[CH2:2][OH:3] → CSC[CH2:1]OCCl.[CH2:2]=[O:3] (loss of formaldehyde): broken C1–C2, O3–H4; formed C1–H4; barrier 99 ± 1 kcal/mol, energy change 23 ± 1 kcal/mol

C=C1CC[S:1][CH2:2][NH:3]1 → C=C(CC[SH:1])[N:3]=[CH2:2] (rearrangement): broken S1–C2, N3–H4; formed S1–H4; barrier 54 ± 1 kcal/mol, energy change 15 ± 1 kcal/mol

C1CC(=[CH2:1])[NH:2]CS1 → C1CC([CH3:1])=[N:2]CS1 ([1,3] hydrogen shift): broken N2–H3; formed C1–H3; barrier 58 ± 1 kcal/mol, energy change -7 ± 1 kcal/mol

C=C1NC[S:3][CH2:2][CH2:1]1 → C=C(NC[SH:3])[CH:1]=[CH2:2] (rearrangement): broken C1–H4, C2–S3; formed S3–H4; barrier 80 ± 1 kcal/mol, energy change 14 ± 1 kcal/mol

C=C1[CH2:1]CSC[NH:2]1 → C=C1[CH-:1]CSC[NH2+:2]1 (hydrogen shift): broken C1–H3; formed N2–H3; barrier 81 ± 1 kcal/mol, energy change 59 ± 1 kcal/mol

C1C(=[CH2:1])[NH:5][CH2:4][S:3][CH2:2]1 → C1C(=[NH:5])[CH2:1][CH2:2]1.[S:3]=[CH2:4] (fragmentation): broken C2–S3, C4–N5; formed C1–C2; barrier 95 ± 2 kcal/mol, energy change 41 ± 1 kcal/mol

C[C@]1(O)NN=CN=C1[C@@H:1]([OH:2])[Br:3] → CC1(O)NN=CN=C1[CH:1]=[O:2].[BrH:3] (loss of hydrogen bromide): broken C1–Br3, O2–H4; formed Br3–H4; barrier 33 ± 1 kcal/mol, energy change 15 ± 1 kcal/mol

C[C@@:1]1([OH:2])C([C@@H](O)Br)=NC=N[NH:3]1 → C[C:1](/C(=N\C=N/[NH2:3])C(O)Br)=[O:2] (rearrangement): broken C1–N3, O2–H4; formed N3–H4; barrier 50 ± 1 kcal/mol, energy change 15 ± 1 kcal/mol

C[C@@:1]1([OH:2])C([C@@H](O)Br)=NC=N[NH:3]1 → C[c:1]1c(C(O)Br)ncn[n:3]1.[OH2:2] (loss of water): broken C1–O2, N3–H4; formed O2–H4; barrier 51 ± 1 kcal/mol, energy change 0 ± 1 kcal/mol

C[C@@:1]1([OH:2])C([C@@H](O)Br)=N[CH:4]=N[NH:3]1 → C[C:1](/C(=N\[CH2:4]N=[NH:3])C(O)Br)=[O:2] (rearrangement): broken C1–N3, O2–H5; formed C4–H5; barrier 51 ± 1 kcal/mol, energy change 25 ± 1 kcal/mol

C[C@]1(O)[NH:1]N=CN=[C:2]1[C@@H](O)Br → C[C@]1(O)[N:1]=NC=N[C@H:2]1[C@@H](O)Br ([1,5] hydrogen shift): broken N1–H3; formed C2–H3; barrier 54 ± 1 kcal/mol, energy change 20 ± 1 kcal/mol

O[C@@H](Br)C1=NC=NN[C@:2]1([CH3:1])[OH:3] → OC(Br)C1=NC=NN[C:2]1=[CH2:1].[OH2:3] (loss of water): broken C1–H4, C2–O3; formed O3–H4; barrier 57 ± 1 kcal/mol, energy change 14 ± 1 kcal/mol